Computed reactions and barriers (gas phase, no zero-point energy)

C/[N:1]=C/[C@:2]1(C)C[C@@H:3]1[NH:4]C → C[NH:1]/C=[C:2](/C)C/[CH:3]=[N:4]/C (rearrangement): broken C2–C3, N4–H5; formed N1–H5; reaction energy -8.7 ± 0.6 kcal/mol, barrier 15.9 ± 0.6 kcal/mol

C/[N:1]=C/[C@:2]1(C)C[C@@H:3]1[NH:4]C → C[NH:1]/C=[C:2](/C)C/[CH:3]=[N:4]\C (rearrangement): broken C2–C3, N4–H5; formed N1–H5; reaction energy -2.9 ± 0.6 kcal/mol, barrier 30.2 ± 0.6 kcal/mol

C/N=C/[C@:1]1([CH3:2])C[C@@H:3]1NC → C/N=C/[C:1](C[CH2:3]NC)=[CH2:2] (rearrangement): broken C1–C3, C2–H4; formed C3–H4; reaction energy -5.6 ± 0.6 kcal/mol, barrier 58.5 ± 0.6 kcal/mol

C/N=C/[C@@:1]1([CH3:2])[C@@H](NC)[CH2:3]1 → C/N=C/[C:1](C(NC)[CH3:3])=[CH2:2] (rearrangement): broken C1–C3, C2–H4; formed C3–H4; reaction energy -5.9 ± 0.6 kcal/mol, barrier 72.6 ± 2.1 kcal/mol